Substituent effects on [R]C1CN1 with hydrogen cyanide (addition), computed (gas phase, electronic energies; relative to separate molecules; closed-shell steps only; lowest routes found; ±2 kJ/mol)

R = mercapto: C#N.SC1CN1 → N=CN1CC1S

R,barrier relative to R = H / kJ/mol,reaction energy / kJ/mol
isopropyl,0,-36
H,0,-51
silyl,1,-51
methyl,1,-52
allyl,2,-50
aminomethyl,2,-36
methoxymethyl,2,-50
carboxymethyl,6,-38
propynyl,6,-46
methoxy,7,-52
cyclopropyl,12,-52
mercapto,13,-46
hydroxymethyl,14,-54
acetoxy,16,-50
fluoro,23,-50
dimethylamino,24,-45
trifluoromethoxy,25,-49
(R = H: 212 kJ/mol)